Computed reactions and their energies (gas phase, no zero-point energy; products apart)

Start: NSCC=O
- C=CO.N=S: ΔE 195 ± 8 kJ/mol
- N.O=CC=S: ΔE 48 ± 1 kJ/mol
- OC1CSN1: ΔE 46 ± 1 kJ/mol
- C=S.NC=O: ΔE 14 ± 2 kJ/mol
- NSC1CO1: ΔE 95 ± 1 kJ/mol